Isomers, calculated energies in kcal/mol (gas phase, no zero-point energy; best shapes found; machine-learned potential, ±0.6 kcal/mol)

| isomer | energy |
|---|---|
| N[C@@H]1CN[C@@H](C=O)C1=S | 0.0 |
| N[C@H]1S[C@]12CN[C@H]2C=O | 19.4 |
| N/C(S)=C1/CNC1C=O | 19.7 |
| N=C[C@]1(S)CN[C@H]1C=O | 21.5 |
| [NH2+]=C[C@]1([S-])CN[C@H]1C=O | 33.4 |